Calculated relative energies of isomers, eV (electronic energies, gas phase; best shapes found; from a machine-learned potential, ±0.016 eV)

C=CCC(=O)/C(C)=C/C  0.00
C/C=C(\C)[C@]12C[C@H]1CO2  1.54
CC1=C2C[C@@H](CO2)[C@@H]1C  2.59